Isomers, calculated energies in kJ/mol (electronic energies, gas phase; best shapes found; machine-learned potential, ±2 kJ/mol)

NC/C(P)=C/NN=S  0
NCC(=P)CNN=S  11
SN1NCC2(CN2)P1  30
PC1(CNN=S)CN1  51
PC1(C/N=N/S)CN1  57
[S-][NH+]1NCC2(CN2)P1  69
PC12CNN(S)N1C2  138